Calculated relative energies of isomers, kcal/mol (gas phase, no zero-point energy; best shapes found; machine-learned potential)

C[C@@H]1CC=C=NC2=C1[C@H]2Cl  0
C[C@H]1C=C=NC2=C(C1)[C@H]2Cl  0
C[C@@H]1C[C@@]12C=C=N/C2=C\Cl  7 ± 2
C#C/N=C1/[C@H](Cl)[C@]12C[C@H]2C  7 ± 1

---

CC1Sc2sccc2C1=O  0
C=CC(=O)c1ccsc1S  19 ± 1
O=C=CCSc1cccs1  27 ± 1
C=CC(=O)C1C=CSC1=S  33 ± 1
C=CC(=O)C1=C([S-])[S+]=CC1  59 ± 1

---

CCC(C)(N)C(=S)CO  0
CC[C@]1(C)N[C@]1(S)CO  13 ± 1
CC[C@](C)(N)[C@@]1(S)CO1  15 ± 1

---

C=C1OC(=C)[C@@H]2[C@@H](F)[C@H]12  0
C=C1OC(=C)[C@@H]2[C@H](F)[C@H]12  0
C#CCCC(=O)/C=C/F  7 ± 1
FC1=C[C@]23CC[C@]2(C1)O3  18 ± 1
F[C@H]1C=C[C@]23CC[C@@]12O3  20 ± 1
FC1C=C2CCC(=C1)O2  36 ± 1

---

CC1=C(C)C(=S)COC1  0
CC1=COCC(S)=C1C  2 ± 1
CC1=C(C)C(S)=COC1  4 ± 1
C=C1COCC(S)=C1C  5 ± 1
C=C(C)C(C)C(=S)C=O  8 ± 1
C=C1[C@@]2(C)COC[C@@]12S  29 ± 1

---

N#CC(F)Cl  0
FC1N=C1Cl  29 ± 1
FC1(Cl)C=N1  31 ± 1
FC1=NC1Cl  34 ± 1
FC=C=NCl  51 ± 1
FN=C=CCl  68 ± 1